Calculated reaction energies (gas phase, no zero-point energy; reactants and products apart; closed-shell steps only; from a machine-learned potential)

CCN(C)C(CO)OC
→ CCN(C)/C=C/O.CO: reaction energy 18.7 ± 0.6 kcal/mol  (loss of methanol)
→ CCN(C)C.O=CCO: reaction energy 8.0 ± 0.6 kcal/mol
→ C=C.CNC(CO)OC: reaction energy 19.8 ± 0.6 kcal/mol  (loss of ethylene)
→ C.CCN(C)C(=O)CO: reaction energy -21.7 ± 0.6 kcal/mol  (loss of methane)
→ C=O.CCN(C)COC: reaction energy 22.5 ± 0.6 kcal/mol  (loss of formaldehyde)

---

C=NC1=NC(C)=C=C1
→ C#C[C-](C)[N+]#CN=C: reaction energy -1.6 ± 2.1 kcal/mol  (ring opening)
→ CC1=C=CC2=NCN12: reaction energy 13.4 ± 2.1 kcal/mol  (ring closure (ring of 4))
→ C=NC1=C=CC(C)=N1: reaction energy -1.0 ± 2.1 kcal/mol  ([1,5] hydrogen shift)

---

C[C@@H](S)[C@](C)(N)C(C)(C)O
→ C=CC(C)(N)C(C)(C)O.S: reaction energy 20.1 ± 0.7 kcal/mol  (loss of hydrogen sulfide)
→ CC(C)=O.C[C@H](N)[C@@H](C)S: reaction energy 9.8 ± 0.7 kcal/mol  (loss of acetone)
→ C.CC(=O)[C@@](C)(N)[C@@H](C)S: reaction energy 5.6 ± 0.7 kcal/mol  (loss of methane)

---

C=C1CCCCC1=C
→ C1CCC2=C(C1)CC2: reaction energy 9.2 ± 0.3 kcal/mol  (ring closure (ring of 4))
→ C=CCC(=C)C(=C)C: reaction energy 19.4 ± 0.3 kcal/mol
→ C=C1CC[C@@H]2C[C@]12C: reaction energy 7.6 ± 0.3 kcal/mol
→ C#CCCCCC=C: reaction energy 36.9 ± 0.3 kcal/mol
→ C=C1C=CCCCC1: reaction energy 2.8 ± 0.3 kcal/mol

---

COC1=C=NCC(C)O1
→ C=CC.COC(=O)C#N: reaction energy -42.6 ± 0.6 kcal/mol  (retro-[4+2] cycloaddition)
→ CC1=NCC(C)OC1=O: reaction energy -77.3 ± 0.6 kcal/mol  ([1,3] shift of a group)
→ C=NC#COC.CC=O: reaction energy 20.0 ± 0.7 kcal/mol  (retro-[4+2] cycloaddition)

---

C[C@@H](Br)[C@](C)(F)CO
→ C[C@H](F)[C@@](C)(Br)CO: reaction energy 1.2 ± 0.6 kcal/mol
→ Br.C=CC(C)(F)CO: reaction energy 22.1 ± 0.6 kcal/mol  (loss of hydrogen bromide)
→ C=C(CO)C(C)Br.F: reaction energy 17.6 ± 0.6 kcal/mol  (loss of hydrogen fluoride)
→ C/C(Br)=C(/C)CO.F: reaction energy 17.4 ± 0.6 kcal/mol  (loss of hydrogen fluoride)
→ CC(F)(CO)CCBr: reaction energy 0.5 ± 0.6 kcal/mol
→ C/C(=C/O)C(C)Br.F: reaction energy 12.3 ± 0.6 kcal/mol  (loss of hydrogen fluoride)
→ C[C@@H](Br)[C@](C)(F)C=O.[H][H]: reaction energy 28.1 ± 0.6 kcal/mol  (loss of hydrogen)

---

C=C/N=C(/C)SO
→ CC(=S)/N=C\CO: reaction energy -12.0 ± 0.5 kcal/mol  ([1,5] shift of a group)

---

C/C=C(/OC)OC(C)(C)Br
→ Br.C=C(C)O/C(=C\C)OC: reaction energy 21.4 ± 0.7 kcal/mol  (loss of hydrogen bromide)
→ C=C(C)Br.CCC(=O)OC: reaction energy -8.9 ± 0.7 kcal/mol
→ C/C=C(\Br)OC.CC(C)=O: reaction energy 9.7 ± 0.7 kcal/mol  (loss of acetone)
→ C/C=C(\O)OC.C=C(C)Br: reaction energy 20.5 ± 0.7 kcal/mol
→ CC(C)C(=O)OC(C)(C)Br: reaction energy -36.0 ± 0.7 kcal/mol  ([1,3] shift of a group)

---

C#CN=C=O.CC(S)(Cl)CS
→ C=C=NC(=O)SCC(C)(S)Cl: reaction energy -26.9 ± 0.8 kcal/mol  (addition)
→ C#C/N=C(/O)SCC(C)(S)Cl: reaction energy -8.2 ± 0.8 kcal/mol  (addition)
→ C=C(N=C=O)SCC(C)(S)Cl: reaction energy -40.6 ± 0.8 kcal/mol  (addition)

---

C=C=C/N=C\O
→ C=C/C=N\C=O: reaction energy -19.5 ± 0.4 kcal/mol  ([1,5] hydrogen shift)
→ Cc1cnco1: reaction energy -41.1 ± 0.4 kcal/mol
→ CC1=CN1C=O: reaction energy 29.7 ± 0.5 kcal/mol
→ C=C1C=NC1O: reaction energy 1.2 ± 0.5 kcal/mol  (ring closure (ring of 4))
→ C#C/C=N\CO: reaction energy 11.8 ± 0.4 kcal/mol  ([1,5] hydrogen shift)

---

CNC(=N)C1(O)CCCO1
→ CN[C]N.O=C1CCCO1: reaction energy 31.2 ± 0.7 kcal/mol
→ CNC(=N)C(=O)CCCO: reaction energy 5.5 ± 0.7 kcal/mol
→ CNC(=N)C1=CCCO1.O: reaction energy 19.9 ± 0.7 kcal/mol  (loss of water)
→ CN/C(N)=C(\O)CCC=O: reaction energy 21.1 ± 0.7 kcal/mol
→ CCCOC(=O)C(=N)NC: reaction energy -5.2 ± 0.7 kcal/mol
→ CNC(=N)/C(O)=C/CCO: reaction energy 12.7 ± 0.7 kcal/mol
→ CN=C=N.OC1CCCO1: reaction energy 28.7 ± 0.7 kcal/mol

---

CO/C(Br)=C\N.NC(=S)CCS
→ CO[C@@H](Br)[C@@H](N)SC(=N)CCS: reaction energy -14.6 ± 0.8 kcal/mol  (addition)
→ COC(Br)(CN)SCCC(N)=S: reaction energy -21.3 ± 0.8 kcal/mol  (addition)